COCC(F)(F)F with 6 partners: lowest computed barriers found (gas phase, no zero-point energy; reactants and products apart; closed-shell steps only; from a machine-learned potential, ±3 kJ/mol)

methylborane: CBC(OC)C(F)(F)F.[H][H], barrier 115 kJ/mol, ΔE +13 kJ/mol
diazomethane: N#N.[CH2-][O+](C)CC(F)(F)F, barrier 122 kJ/mol, ΔE +101 kJ/mol
dimethylborane: C.CBCOCC(F)(F)F, barrier 153 kJ/mol, ΔE -10 kJ/mol
silane: C.FC(F)(F)CO[SiH3], barrier 283 kJ/mol, ΔE -178 kJ/mol
hydrogen fluoride: CF.OCC(F)(F)F, barrier 284 kJ/mol, ΔE +9 kJ/mol
ammonia: COCC(N)(F)F.F, barrier 293 kJ/mol, ΔE -15 kJ/mol